Calculated reactions (gas phase, electronic energies; products apart; closed-shell steps only; ±0.03 eV)

reactant: CC1(C)CN=C(F)[C:1](C)([NH2:2])[CH2:3]1
product: CC1(C)CN=C(F)[C:1](C)=[CH:3]1.[NH3:2]
bonds: broken C1–N2, C3–H4; formed N2–H4
reaction energy: 0.53 eV
barrier: 3.14 eV

reactant: CC1(C)C[C:2](N)([CH3:3])C(F)=N[CH2:1]1
product: CC1(C)C[C:2](N)=C(F)N=[CH:1]1.[CH4:3]
bonds: broken C1–H4, C2–C3; formed C3–H4
reaction energy: 0.89 eV
barrier: 3.16 eV

reactant: CC1(C)CC(C)([NH2:3])[C:2](F)=[N:1]C1
product: CC1(C)C[C@]2(C)[C@:2](F)([NH:1]C1)[NH:3]2
bonds: broken N3–H4; formed N1–H4, C2–N3
reaction energy: 0.77 eV
barrier: 3.36 eV

reactant: CC1(C)CN=C(F)[C:1]([CH3:2])([NH2:3])C1
product: CC1(C)CN=C(F)[C:1](=[CH2:2])C1.[NH3:3]
bonds: broken C1–N3, C2–H4; formed N3–H4
reaction energy: 0.59 eV
barrier: 3.47 eV

reactant: CC1(C)CN=C(F)[C:1]([CH3:2])([NH2:3])C1
product: CC1(C)CN=C(F)[C:1](=[NH:3])C1.[CH4:2]
bonds: broken C1–C2, N3–H4; formed C2–H4
reaction energy: 0.72 eV
barrier: 4.77 eV